Calculated start, saddle point and product (gas phase, electronic energies; ±3 kJ/mol)

C/N=C(\C=O)CC1CCC1 → C=C.C=CC/C(C=O)=N/C (retro-[2+2] cycloaddition)

Start (Å)
C 0.115 -0.479 -0.990
C 1.364 -0.614 -0.165
N 1.306 -0.579 1.109
C 2.504 -0.727 1.927
C -1.119 -0.140 -0.189
C -2.422 0.158 -0.966
C -2.736 1.253 0.077
C -1.235 1.261 0.447
C 2.639 -0.772 -0.945
O 2.654 -0.803 -2.154
H -0.024 -1.411 -1.547
H 0.289 0.284 -1.755
H 3.184 -1.508 1.585
H 2.190 -0.972 2.938
H 3.048 0.217 1.970
H -1.298 -0.899 0.573
H -2.198 0.598 -1.939
H -3.136 -0.652 -1.098
H -3.337 0.858 0.893
H -3.182 2.179 -0.277
H -0.958 1.364 1.492
H -0.689 1.999 -0.144
H 3.574 -0.841 -0.374

Saddle point (Å), 284 kJ/mol above the start
C 0.138 -0.623 -0.984
C 1.294 -0.944 -0.075
N 1.124 -1.101 1.179
C 2.247 -1.410 2.058
C -1.186 -0.556 -0.321
C -2.262 0.343 -0.820
C -2.420 1.616 0.039
C -1.228 2.502 -0.007
C 2.628 -1.039 -0.758
O 2.748 -0.954 -1.959
H 0.152 -1.365 -1.795
H 0.366 0.320 -1.492
H 2.884 -2.213 1.687
H 1.847 -1.713 3.020
H 2.861 -0.523 2.218
H -1.326 -1.084 0.610
H -2.059 0.640 -1.852
H -3.223 -0.181 -0.822
H -2.634 1.328 1.068
H -3.304 2.158 -0.324
H -0.868 3.012 0.872
H -0.760 2.733 -0.954
H 3.511 -1.174 -0.118

Product (Å), 88 kJ/mol from the start
C -0.734 -0.149 -1.366
C 0.352 -0.688 -0.474
N 0.066 -1.322 0.593
C 1.132 -1.818 1.460
C -2.120 -0.426 -0.884
C -3.064 -0.958 -1.651
C 0.295 1.967 1.615
C 1.316 2.729 1.234
C 1.751 -0.396 -0.934
O 1.980 0.246 -1.931
H -0.591 -0.544 -2.373
H -0.570 0.929 -1.466
H 1.709 -2.602 0.970
H 0.679 -2.240 2.353
H 1.812 -1.023 1.766
H -2.344 -0.168 0.143
H -2.862 -1.247 -2.673
H -4.066 -1.119 -1.284
H 0.173 1.655 2.642
H -0.454 1.632 0.913
H 2.058 3.072 1.941
H 1.440 3.038 0.207
H 2.574 -0.797 -0.325

Bond lengths, start to saddle to product (Å; atoms in order): C5–C8 1.54, 3.07, 5.12; C6–C7 1.54, 1.54, 5.52


C/N=C(\COC)OC(F)(F)F → C=C(NC)OC(F)(F)F.C=O (loss of formaldehyde)

Start (Å)
C -1.364 0.413 0.470
C -0.366 -0.505 -0.198
N 0.380 -0.358 -1.193
C 0.418 0.879 -1.943
O -0.904 0.857 1.723
C 0.202 1.732 1.610
O -0.347 -1.691 0.523
C 0.575 -2.647 0.233
F 1.821 -2.205 0.344
F 0.400 -3.615 1.121
F 0.417 -3.165 -0.976
H -1.593 1.256 -0.183
H -2.275 -0.150 0.656
H 1.436 1.264 -1.907
H -0.261 1.657 -1.593
H 0.195 0.657 -2.985
H 1.066 1.233 1.163
H -0.054 2.609 1.009
H 0.457 2.049 2.616

Saddle point (Å), 249 kJ/mol above the start
C -0.965 -1.358 0.289
C -0.628 -0.027 0.464
N -0.025 0.686 -0.484
C -0.569 0.604 -1.841
O 0.766 -2.004 0.040
C 1.601 -1.236 -0.594
O -0.295 0.289 1.782
C -0.205 1.594 2.126
F 0.949 2.144 1.765
F -1.189 2.328 1.613
F -0.284 1.654 3.447
H -1.253 -1.941 1.151
H -1.356 -1.675 -0.661
H -1.475 1.204 -1.881
H 0.161 1.035 -2.519
H -0.799 -0.410 -2.174
H 1.047 0.037 -0.587
H 1.710 -1.386 -1.671
H 2.497 -0.944 -0.042

Product (Å), 33 kJ/mol from the start
C -1.316 -0.736 0.723
C -0.441 0.202 0.351
N -0.124 0.641 -0.910
C -0.718 -0.078 -2.023
O 1.813 -1.905 -0.933
C 1.588 -2.069 0.248
O 0.295 0.835 1.357
C 0.200 2.182 1.453
F 0.950 2.813 0.548
F -1.046 2.614 1.316
F 0.644 2.525 2.650
H -1.516 -0.877 1.771
H -1.843 -1.331 -0.001
H -1.801 0.003 -1.955
H -0.397 0.385 -2.951
H -0.437 -1.133 -2.032
H 0.864 0.815 -1.013
H 1.961 -1.360 1.009
H 1.005 -2.932 0.614

Changing bonds at start, saddle and product (Å; atoms numbered as listed): C1–O5 1.41, 1.86, 3.73; C6–H17 1.09, 1.39, 3.23; N3–H17 2.92, 1.26, 1.01